Lowest calculated barriers found (gas phase, electronic energies; products apart; ±3 kJ/mol)

product, barrier, reaction energy (kJ/mol)

From CON[C@@H](NN)[C@H](O)S
CONC(C=S)NN.O	160	62  (loss of water)
CON/C(=C/O)NN.S	248	82  (loss of hydrogen sulfide)
CO.N=C(NN)C(O)S	277	-131  (loss of methanol)